Easiest reactions found, calculated (gas phase, electronic energies; relative to separate molecules; closed-shell steps only; ±0.6 kcal/mol)

From CC[C@@H]1CO[C@@H](C)N1
1. C=CNC(CC)CO; ΔE 12.1 kcal/mol; activation energy 60.2 kcal/mol
2. C/C=N\C(CC)CO; ΔE 9.2 kcal/mol; activation energy 61.4 kcal/mol
3. C/C=N/C(CC)CO; ΔE 6.0 kcal/mol; activation energy 65.7 kcal/mol
4. C=COCC(N)CC; ΔE 16.2 kcal/mol; activation energy 74.3 kcal/mol
5. CC[C@@H]1[CH-]O[C@@H](C)[NH2+]1; ΔE 73.1 kcal/mol; activation energy 83.2 kcal/mol
6. C=C(CC)NC(C)O; ΔE 2.5 kcal/mol; activation energy 85.5 kcal/mol
7. C/C=C/COC(C)N; ΔE 12.8 kcal/mol; activation energy 90.8 kcal/mol

From C1=CSCCC1.Cn1cc(Br)sc1=N
1. CN1C(=N)S[C@@H](Br)[C@@H]1[C@H]1C=CCCS1; ΔE -17.7 kcal/mol; activation energy 40.0 kcal/mol